Calculated reactions, lowest barriers found (electronic energies, gas phase; reactants and products apart; closed-shell steps only; ±0.7 kcal/mol)

Start: NC(O)OCF.O=COC#CF
1. O=CNC(O)OCF.OC#CF; reaction energy -3.7 kcal/mol; barrier 26.6 kcal/mol
2. NC(OCF)O/C(F)=C/OC=O; reaction energy -59.8 kcal/mol; barrier 33.9 kcal/mol  (addition)


Start: C/N=C(/P)CN.N/C=C/B1CC1
1. CN[C@](P)(CN)[C@H](C=N)B1CC1; reaction energy -8.2 kcal/mol; barrier 23.6 kcal/mol  (addition)


Start: CC[C@](C)(N)[C@@H](CN)SC
1. CCC(C)([NH3+])[C-](CN)SC; reaction energy 51.5 kcal/mol; barrier 59.9 kcal/mol  ([1,3] hydrogen shift)
2. CCC(C)(N)[C-](C[NH3+])SC; reaction energy 55.7 kcal/mol; barrier 64.3 kcal/mol  ([1,3] hydrogen shift)
3. CCC(C)=N.CSCCN; reaction energy 14.1 kcal/mol; barrier 76.1 kcal/mol
4. CC[C@@H](CN)[C@](C)(N)SC; reaction energy 1.2 kcal/mol; barrier 76.8 kcal/mol